Reactions found by calculation (gas phase, no zero-point energy; products apart; from a machine-learned potential, ±0.7 kcal/mol)

CO/C(Br)=C(\O)[C:1](C)([NH2:2])[OH:3] → CO/C(Br)=C(\O)[C:1](C)=[O:3].[NH3:2] (loss of ammonia): broken C1–N2, O3–H4; formed N2–H4; reaction energy +6 kcal/mol; barrier 34 kcal/mol

CO/[C:1](Br)=C(\[OH:2])[C:3](C)([NH2:4])[OH:5] → CO[CH:1](Br)C(=[O:2])[C:3](C)=[O:5].[NH3:4] (loss of ammonia): broken O2–H6, C3–N4, O5–H7; formed C1–H7, N4–H6; reaction energy +3 kcal/mol; barrier 41 kcal/mol

CO/C(Br)=C(\O)[C:1](C)([NH2:2])[OH:3] → CO/C(Br)=C(\O)[C:1](C)=[NH:2].[OH2:3] (loss of water): broken C1–O3, N2–H4; formed O3–H4; reaction energy +9 kcal/mol; barrier 54 kcal/mol

CO/C(Br)=[C:1](\O)[C:2](C)(N)[OH:3] → CO/C(Br)=[CH:1]\O.C[C:2](N)=[O:3] (fragmentation): broken C1–C2, O3–H4; formed C1–H4; reaction energy -1 kcal/mol; barrier 70 kcal/mol

CO/C(Br)=[C:1](\[OH:2])[C:3](C)(N)O → COC(Br)=[C:1]=[O:2].C[CH:3](N)O (fragmentation): broken C1–C3, O2–H4; formed C3–H4; reaction energy +36 kcal/mol; barrier 97 kcal/mol


C[C@@H]1C=C[C@H:1](C)[C@@H:2]1[Br:3] → C[C@@H]1C=C[C@:1](C)([Br:3])[CH2:2]1 (rearrangement): broken C1–H4, C2–Br3; formed C1–Br3, C2–H4; reaction energy -4 kcal/mol; barrier 54 kcal/mol


CC1=[C:2](Cl)S[SiH]2[BH2-][S+]2C1=[CH2:1] → CC1=C2[S+]3[BH2-][SiH]3S[C:2]1(Cl)[CH2:1]2 (ring closure (ring of 4)): formed C1–C2; reaction energy +25 kcal/mol; barrier 49 kcal/mol

C=C1[S+]2[SiH](S[C:3](Cl)=[C:2]1C)[BH2-:1]2 → C=C1[S+]2[SiH]3S[CH:3](Cl)[C:2]1(C)[BH-:1]32 (rearrangement): broken B1–H4; formed B1–C2, C3–H4; reaction energy -10 kcal/mol; barrier 92 kcal/mol